[R]CC#N with dimethylborane: calculated barriers for 7 substituents R (gas phase, electronic energies; reactants and products apart; lowest routes found; ±0.02 eV)

R = methoxy: CBC.COCC#N → COC(C#N)B(C)C.[H][H]

R,barrier relative to R = H / eV,reaction energy / eV
cyano,0.01,-0.03
hydroxy,-0.10,0.03
acetoxy,-0.11,-0.02
chloromethyl,-0.08,0.04
methoxy,-0.06,0.02
silyl,-0.07,-0.13
H,0.00,0.04
(R = H: 1.39 eV)